Calculated reaction path (gas phase, electronic energies; from a machine-learned potential, ±0.6 kcal/mol)

CC(C)C#COCCl → CC(C)C(=C=O)CCl ([1,3] shift of a group)

Start (Å)
C -2.1 0.9 0.1
C -0.9 0.6 0.9
C 0.1 1.8 1.0
C -0.2 -0.6 0.4
C 0.4 -1.5 -0.0
O 1.0 -2.6 -0.5
C 2.1 -2.4 -1.3
Cl 1.7 -1.6 -2.8
H -1.8 1.2 -0.9
H -2.8 0.1 0.1
H -2.6 1.8 0.5
H -1.2 0.4 2.0
H 0.4 2.1 -0.0
H 1.0 1.6 1.6
H -0.4 2.7 1.4
H 2.5 -3.3 -1.5
H 2.8 -1.7 -0.8

Saddle point (Å), 68.8 kcal/mol above the start
C -1.9 0.8 -0.2
C -0.8 0.5 0.8
C 0.3 1.5 0.7
C -0.3 -0.9 0.7
C 0.4 -1.9 0.3
O 1.0 -3.0 0.2
C 1.7 -1.6 -1.0
Cl 1.0 -0.7 -2.2
H -1.5 0.7 -1.2
H -2.7 0.0 -0.1
H -2.3 1.8 -0.0
H -1.2 0.6 1.8
H 0.8 1.5 -0.3
H 1.1 1.3 1.4
H -0.1 2.5 0.9
H 2.2 -2.5 -1.4
H 2.4 -1.1 -0.3

Product (Å), -38.8 kcal/mol from the start
C -1.7 0.5 -0.2
C -0.5 0.2 0.6
C 0.4 1.4 0.8
C 0.3 -1.0 0.1
C 0.1 -2.2 0.5
O -0.2 -3.3 0.9
C 1.4 -0.8 -0.9
Cl 0.8 -0.3 -2.6
H -1.4 0.8 -1.2
H -2.3 -0.4 -0.3
H -2.3 1.3 0.2
H -0.8 -0.1 1.6
H 0.7 1.8 -0.2
H 1.3 1.2 1.4
H -0.2 2.2 1.2
H 2.0 -1.8 -1.1
H 2.1 -0.1 -0.6

Bond lengths, start to saddle to product (Å; atoms in order): O6–C7 1.40, 1.93, 3.44; C4–C7 3.36, 2.69, 1.49


C=C=N[C@H]1C(N)=C[C@H]1C → C[C@H]1C=C(N)[C@H]1CC#N ([3,3] sigmatropic shift)

Start (Å)
C -0.1 0.7 3.0
C 0.2 0.9 1.8
N 0.5 1.3 0.7
C 0.9 0.3 -0.4
C 0.6 -1.2 -0.2
N 1.0 -2.0 0.8
C -0.1 -1.2 -1.3
C 0.0 0.3 -1.7
C -1.3 1.1 -1.6
H 0.6 0.7 3.8
H -1.1 0.4 3.3
H 1.9 0.5 -0.6
H 0.6 -2.9 0.7
H 1.0 -1.7 1.7
H -0.6 -2.0 -1.9
H 0.6 0.5 -2.6
H -1.8 0.9 -0.7
H -1.0 2.1 -1.7
H -1.9 0.8 -2.5

Saddle point (Å), 30.7 kcal/mol above the start
C 0.2 -1.9 0.6
C -0.3 -0.9 1.5
N -0.5 0.2 1.9
C -0.0 1.3 0.4
C 1.2 0.8 -0.0
N 2.5 1.0 0.5
C 0.7 -0.1 -0.9
C -0.7 0.7 -0.9
C -2.0 -0.0 -0.8
H -0.6 -2.5 0.1
H 1.1 -2.3 0.8
H -0.3 2.2 0.9
H 3.1 0.2 0.3
H 2.5 1.3 1.5
H 1.1 -0.7 -1.7
H -0.7 1.4 -1.7
H -2.2 -0.6 -1.7
H -2.1 -0.7 0.0
H -2.8 0.7 -0.7

Product (Å), -28.8 kcal/mol from the start
C 0.3 -1.7 -0.0
C -0.1 -1.5 1.4
N -0.4 -1.4 2.5
C 0.1 1.6 -0.1
C 1.1 0.8 0.2
N 2.3 0.9 0.8
C 0.6 -0.3 -0.7
C -0.6 0.7 -1.0
C -2.0 0.2 -0.6
H -0.4 -2.2 -0.6
H 1.2 -2.3 -0.0
H -0.2 2.7 0.2
H 2.6 0.0 1.3
H 2.4 1.7 1.5
H 1.2 -0.5 -1.6
H -0.6 0.9 -2.0
H -2.4 -0.7 -1.2
H -2.1 -0.1 0.5
H -2.7 1.0 -0.7

Bond lengths, start to saddle to product (Å; atoms in order): N3–C4 1.46, 1.98, 4.05; C1–C7 4.78, 2.41, 1.53